Calculated reactions, lowest barriers found (electronic energies, gas phase; reactants and products apart; closed-shell steps only)

Reactions of CCCC=O.OC1C/C1=N\Br
1. CC/C=C\O[C@@]1(NBr)C[C@@H]1O; barrier 1.22 ± 0.03 eV; reaction energy -0.58 ± 0.03 eV

* * *

Reactions of C/C=C/C(CC)=C(/C)CC#N
1. C=C(C)/C(=C/C(C)C#N)CC; barrier 3.25 ± 0.03 eV; reaction energy 0.02 ± 0.03 eV
2. C/C=C/C1(C(C)CC#N)CC1; barrier 3.27 ± 0.09 eV; reaction energy 0.34 ± 0.03 eV
3. CC=C=C(CC)C1(C)CC1=N; barrier 3.73 ± 0.03 eV; reaction energy 2.20 ± 0.03 eV

* * *

Reactions of NN1C=C2N=C2C1=C=O
1. NC(=O)c1[c-][n+]#ccn1; barrier 0.79 ± 0.03 eV; reaction energy -2.80 ± 0.09 eV
2. N/N=C/C1=NC1=C=C=O; barrier 0.80 ± 0.03 eV; reaction energy -1.95 ± 0.03 eV

* * *

Reactions of C=NC1CC1=C.CNC#CC=N
1. C=C1CC1NCC(=C=NC)C=N; barrier 0.85 ± 0.04 eV; reaction energy -1.61 ± 0.04 eV

* * *

Reactions of C=CC(F)N=C.O=CC12CN1N2
1. C=N/C(F)=C\C[C@@H](O)[C@@]12CN1N2; barrier 1.46 ± 0.04 eV; reaction energy -0.89 ± 0.04 eV

* * *

Reactions of CC(=O)C(Br)N=O
1. CC(=O)O/N=C/Br; barrier 1.72 ± 0.02 eV; reaction energy -0.94 ± 0.02 eV
2. CC(=O)/[N+]([O-])=C\Br; barrier 1.74 ± 0.02 eV; reaction energy -0.02 ± 0.02 eV
3. C=C=O.O/N=C\Br; barrier 1.78 ± 0.02 eV; reaction energy 0.38 ± 0.02 eV
4. C=C=O.O/N=C/Br; barrier 1.96 ± 0.02 eV; reaction energy 0.52 ± 0.02 eV
5. C/C(O)=C(\Br)N=O; barrier 2.28 ± 0.02 eV; reaction energy -0.18 ± 0.02 eV
6. CC(=O)/C(Br)=N\O; barrier 2.40 ± 0.02 eV; reaction energy -0.68 ± 0.02 eV
7. CC1(O)ON=C1Br; barrier 2.44 ± 0.02 eV; reaction energy -0.09 ± 0.02 eV

* * *

Reactions of C=C(NC)C(=O)C(=C)SS
1. C=C(NC)/C(O)=C1\CSS1; barrier 1.80 ± 0.09 eV; reaction energy 0.43 ± 0.03 eV
2. C=C(SS)C1(O)C/C1=N\C; barrier 2.21 ± 0.03 eV; reaction energy 1.55 ± 0.03 eV

* * *

Reactions of C[C@@]1(F)[C@H](OC#N)N2O[C@H]21
1. C[C@]1(F)C(=O)N[C@H]1OC#N; barrier 1.56 ± 0.09 eV; reaction energy -3.08 ± 0.03 eV